Addition: 15 computed examples (gas phase, electronic energies; relative to separate molecules; closed-shell steps only)

(barrier, reaction energy; kcal/mol)
C=CC1=CN1F.CC(S)OCO → C/C=C1\[C@H]([C@@H](O)O[C@@H](C)S)N1F: 52.9 ± 2.2, -36.2 ± 0.8
COCC1=CC(=O)OC1=O.NN → COCC1(NN)CC(=O)OC1=O: 70.2 ± 0.8, -21.3 ± 0.8
C=CCC1=CC(=O)OC1=O.O=CO → C=CCC1=CC(O)(OC=O)OC1=O: 17.6 ± 0.5, 0.1 ± 0.5
Br.O=C1C=C(C2CCC2)C(=O)O1 → O=C1OC(O)(Br)C=C1C1CCC1: 19.1 ± 0.8, 0.3 ± 0.9
COC1=CC(=O)OC1=O.Oc1ccccc1 → CO[C@]1([C@@H]2C=CC=CC2=O)CC(=O)OC1=O: 36.1 ± 0.7, 0.8 ± 0.6
C=N/N=C/O.O=C1CC=C1Cl → C=NN(CO)C1(Cl)C=CC1=O: 51.3 ± 0.8, -7.0 ± 0.8
F.O=C1C=C(S)C(=O)O1 → O=C1CC(F)(S)C(=O)O1: 54.1 ± 0.6, -2.8 ± 0.6
BO.CC(C)C1=CC(=O)OC1=O → BO[C@H]1C(=O)OC(=O)[C@@H]1C(C)C: 60.4 ± 0.8, -5.7 ± 0.8
CC1=CC(=O)OC1=O.c1ccncc1 → C=C1C(=O)OC(=O)[C@H]1[C@@H]1C=CN=CC1: 52.6 ± 1.0, 13.9 ± 1.0
CC(=O)C1=CC(=O)OC1=O.[SiH4] → CC(=O)C1C=C(O[SiH3])OC1=O: 69.8 ± 0.8, -29.9 ± 0.8
C=CC=C.O=C1C=C(C(F)F)C(=O)O1 → C=CC(=C)C1(C(F)F)C=C(O)OC1=O: 95.5 ± 1.0, -0.5 ± 1.0
CNC.CSC1=CC(=O)OC1=O → CSC1=CC(=O)OC1(O)N(C)C: 26.4 ± 0.9, -10.4 ± 0.8
C=COC.NCC1=CC(=O)OC1=O → C=COCC1(CN)C=C(O)OC1=O: 80.6 ± 2.2, 1.9 ± 0.9
C#CC(C)NS.C/C=C/P(C)C → C#C[C@H](C)N(S)[C@H](C)CP(C)C: 52.9 ± 0.8, -15.5 ± 0.8
Br.CS(=O)C1=CC(=O)OC1=O → CS(=O)C1(Br)CC(=O)OC1=O: 39.0 ± 0.8, -15.8 ± 0.8